Computed reactions, easiest found (gas phase, no zero-point energy; reactants and products apart; closed-shell steps only; machine-learned potential)

**C=CC(=C)C.CCCl**

| product | barrier (eV) | reaction energy (eV) |
|---|---|---|
| C/C=C(/C)CC(C)Cl | 2.26 ± 0.09 | -1.00 ± 0.02 |
| C=C[C@H](C)C[C@@H](C)Cl | 3.72 ± 0.03 | -0.87 ± 0.02 |
| C=CC(C)CCCCl | 3.94 ± 0.03 | -0.77 ± 0.02 |

**C=CC(=C)C.CC(Cl)CCl**

| product | barrier (eV) | reaction energy (eV) |
|---|---|---|
| CC(C)=CC[C@H](Cl)[C@H](C)Cl | 2.30 ± 0.09 | -1.01 ± 0.03 |
| C=CC(C)(C)[C@H](Cl)[C@@H](C)Cl | 2.35 ± 0.09 | -0.69 ± 0.03 |
| C=C(C)[C@H](C)[C@@H](Cl)[C@@H](C)Cl | 2.43 ± 0.09 | -0.90 ± 0.03 |
| C/C=C(/C)CCC(Cl)CCl | 2.62 ± 0.09 | -0.93 ± 0.03 |
| C=C(C)CCC(C)(Cl)CCl | 3.56 ± 0.04 | -0.90 ± 0.03 |

**C=CC(=C)C.OCCCl**

| product | barrier (eV) | reaction energy (eV) |
|---|---|---|
| CC(C)=CCC(Cl)CO | 2.26 ± 0.09 | -1.03 ± 0.03 |
| C=CC(C)COCCCl | 2.58 ± 0.03 | -0.35 ± 0.03 |
| C/C=C(\C)COCCCl | 3.10 ± 0.03 | -0.52 ± 0.03 |
| C=CC(C)(C)C(Cl)CO | 3.74 ± 0.03 | -0.89 ± 0.03 |

**C=CC(=C)C.CC(=O)C(C)Cl**

| product | barrier (eV) | reaction energy (eV) |
|---|---|---|
| CC1=CC[C@](C)([C@H](C)Cl)OC1 | 1.23 ± 0.03 | -0.99 ± 0.03 |
| C=CC(=C)C[C@](C)(O)[C@@H](C)Cl | 1.42 ± 0.03 | -0.48 ± 0.03 |
| C=C(C)C(C)O/C(C)=C(\C)Cl | 1.65 ± 0.03 | -0.10 ± 0.03 |
| C=CC(C)CO/C(C)=C(\C)Cl | 1.96 ± 0.03 | +0.09 ± 0.03 |
| C/C=C(/C)CCC(=O)C(C)Cl | 2.27 ± 0.09 | -0.89 ± 0.03 |

**C=CC(=C)C.NCCCCl**

| product | barrier (eV) | reaction energy (eV) |
|---|---|---|
| CC(C)=CCC(CN)CCl | 2.27 ± 0.09 | -0.98 ± 0.03 |
| C=C(C)C(C)NCCCCl | 2.51 ± 0.03 | -0.70 ± 0.03 |
| C=C(C)[C@H](C)[C@H](CN)CCl | 4.02 ± 0.03 | -0.83 ± 0.03 |

**C=CC(=C)C.COCCCl**

| product | barrier (eV) | reaction energy (eV) |
|---|---|---|
| COC(CCl)CC=C(C)C | 2.09 ± 0.09 | -1.02 ± 0.03 |
| C/C=C(/C)CC(CCl)OC | 2.16 ± 0.09 | -1.01 ± 0.03 |
| COCC(Cl)CC=C(C)C | 2.39 ± 0.09 | -1.04 ± 0.03 |

**C=CC(=C)C.ClCCc1cccs1**

| product | barrier (eV) | reaction energy (eV) |
|---|---|---|
| CC1=CC[C@H]2C=C(CCCl)S[C@H]2C1 | 1.34 ± 0.04 | -1.00 ± 0.04 |

**CC(Cl)P(C)C.CS**

| product | barrier (eV) | reaction energy (eV) |
|---|---|---|
| C.CSP(C)C(C)Cl | 3.17 ± 0.02 | -0.58 ± 0.02 |
| CCCl.CSP(C)C | 3.37 ± 0.03 | -0.44 ± 0.02 |

**CS.NC(=O)CCCl**

| product | barrier (eV) | reaction energy (eV) |
|---|---|---|
| CSC(N)(O)CCCl | 1.50 ± 0.02 | +0.17 ± 0.02 |

**C=C(C)CCCl.CS**

| product | barrier (eV) | reaction energy (eV) |
|---|---|---|
| CSC(C)(C)CCCl | 1.83 ± 0.03 | -1.01 ± 0.03 |
| CSCC(C)CCCl | 2.08 ± 0.03 | -0.96 ± 0.03 |
| CC(CCS)CCCl | 3.79 ± 0.03 | -0.96 ± 0.02 |

**CC(Cl)C(N)=O.CS**

| product | barrier (eV) | reaction energy (eV) |
|---|---|---|
| CSC(=O)C(C)Cl.N | 1.48 ± 0.02 | +0.16 ± 0.02 |
| CS[C@](N)(O)[C@@H](C)Cl | 1.52 ± 0.02 | +0.11 ± 0.02 |
| C[C@H](Cl)[C@](N)(O)CS | 3.18 ± 0.02 | -0.08 ± 0.02 |

**CO.FC(F)CCCl**

| product | barrier (eV) | reaction energy (eV) |
|---|---|---|
| COCCC(F)F.Cl | 2.36 ± 0.03 | +0.04 ± 0.02 |
| Cl.OCCCC(F)F | 3.28 ± 0.03 | -0.35 ± 0.02 |